Isomers by computed energy, kcal/mol (gas phase, electronic energies; best shapes found; machine-learned potential, ±0.6 kcal/mol)

isomer,energy
C/C(S)=N\C(=O)C(F)=S,0.0
FC(=S)C1=NC(S)CO1,5.9
F/C(SS)=C1/N=CCO1,10.5
F/C(S)=C1\N=C(S)CO1,11.5
FC(=S)C1(S)N=CCO1,12.4
CO/C(=N\C=S)C(F)=S,22.3
FC(=S)C1=[NH+]C([S-])CO1,26.5
F/C(S)=C1\OCC2SN12,36.7

isomer,energy
CCCC1CCO[SiH2]1,0.0
CCCC1(O[SiH3])CC1,26.0
CC/C=C(/[SiH3])CCO,42.5
CCC/C([SiH3])=C/CO,45.0
CCCC1([SiH3])CCO1,55.1
CCCC(=[SiH2])CCO,64.3

isomer,energy
C[C@@H](C=O)C[C@H](N)Cl,0.0
C/C(=C\O)CC(N)Cl,6.9
C/C(=C\O)C(Cl)CN,11.7

isomer,energy
C/C(C=S)=C/C(C)CF,0.0
CC(=C=S)CC(C)CF,4.6
C[C@@]1(CF)C[C@]1(C)C=S,8.5

isomer,energy
O=C1CC[C@@H]1[C@H]1COCO1,0.0
COCO/C=C1/CCC1=O,16.8
COCOC1=C(C=O)CC1,20.1
COCO/C=C/CC=C=O,22.7
CO[C@@H]1O[C@@H]1C1=C(O)CC1,29.0

isomer,energy
[NH2+]=CN[B-](F)(F)F,0.0
NC(F)NB(F)F,28.2
[NH3+][C]N[B-](F)(F)F,50.2
[NH3+]/C=N/[B-](F)(F)F,50.7